Easiest reactions found, calculated (electronic energies, gas phase; products apart; closed-shell steps only; machine-learned potential)

{"reactant": "CCC1(C)CN(C)C1=O", "reactions_ev": [{"product": "C=C(C)CC.CN=C=O", "barrier": 2.54, "reaction_energy": 0.67, "error": 0.03, "type": "retro-[2+2] cycloaddition"}, {"product": "C/C=C(\\C)CN(C)C=O", "barrier": 3.16, "reaction_energy": 0.19, "error": 0.09}, {"product": "C=NCC(C)(C=O)CC", "barrier": 3.46, "reaction_energy": 0.77, "error": 0.03}]}